Calculated reactions (gas phase, electronic energies; relative to the pair in contact)

reaction, barrier (eV)
C=CO.C=[N+]([O-])[O-]>>O=NCC(O)C[O-],1.46 ± 0.02
C=CO.C=[N+]([O-])[O-]>>C=COO.C=N[O-],2.79 ± 0.02
C=[N+]([O-])[O-].FC(F)(F)OC1CS1>>C=[N+]([O-])OC(C[S-])OC(F)(F)F,0.69 ± 0.04
C=[N+]([O-])[O-].FC(F)(F)OC1CS1>>O=[N+]([O-])CC(C[S-])OC(F)(F)F,0.90 ± 0.04
C=[N+]([O-])[O-].FC(F)(F)OC1CS1>>C=[N+]([O-])OC(F)(F)F.O=CC[S-],3.26 ± 0.04
CO.[C-]#CC1CO1>>CO/C=[C-]\C1CO1,0.99 ± 0.01
CO.[C-]#CC1CO1>>CO/C=[C-]/C1CO1,1.21 ± 0.01
C=[N+]([O-])[O-].CO[N+](=O)[O-]>>C=[N+]([O-])OC.O=[N+]([O-])[O-],0.76 ± 0.03
C=[N+]([O-])[O-].CO[N+](=O)[O-]>>C=[N+]([O-])[O-].O=[N+]([O-])CO,1.25 ± 0.03
C=[N+]([O-])[O-].CO[N+](=O)[O-]>>COC[N+](=O)[O-].O=N[O-],1.42 ± 0.03
C=[N+]([O-])[O-].CO[N+](=O)[O-]>>C=O.C=[N+]([O-])[O-].O=NO,1.61 ± 0.03